Computed reactions, easiest found (gas phase, electronic energies; products apart; closed-shell steps only; machine-learned potential)

Start: OC(S)C(F)F

| product | barrier (kcal/mol) | reaction energy (kcal/mol) | kind |
|---|---|---|---|
| FC(F)C=S.O | 42 ± 1 | 16 ± 1 | loss of water |
| O=CC(F)F.S | 52 ± 1 | 17 ± 1 | loss of hydrogen sulfide |
| F.O[C@H]1S[C@@H]1F | 59 ± 1 | 18 ± 1 | loss of hydrogen fluoride |
| F.O=CC(F)S | 62 ± 1 | 13 ± 1 | loss of hydrogen fluoride |
| F.O/C(S)=C\F | 73 ± 1 | 20 ± 1 | loss of hydrogen fluoride |
| F.O/C(S)=C/F | 73 ± 1 | 23 ± 1 | loss of hydrogen fluoride |

Start: OC(S)c1ccncc1

| product | barrier (kcal/mol) | reaction energy (kcal/mol) | kind |
|---|---|---|---|
| O.S=Cc1ccncc1 | 42 ± 1 | 10 ± 1 | loss of water |
| O=Cc1ccncc1.S | 45 ± 1 | 10 ± 1 | loss of hydrogen sulfide |
| O[C@H]1S[C@]12C=CN=CC2 | 58 ± 1 | 27 ± 1 |  |
| O[C@H]1S[C@@]12C=CN=CC2 | 61 ± 1 | 27 ± 1 |  |
| OC=S.c1ccncc1 | 77 ± 1 | 11 ± 1 |  |
| S[C@H]1O[C@]12C=CN=CC2 | 79 ± 1 | 42 ± 1 |  |
| O=CS.c1ccncc1 | 89 ± 1 | 10 ± 1 |  |

Start: OC(S)C(F)(F)F

| product | barrier (kcal/mol) | reaction energy (kcal/mol) | kind |
|---|---|---|---|
| FC(F)(F)C=S.O | 44 ± 1 | 17 ± 1 | loss of water |
| O=CC(F)(F)F.S | 53 ± 1 | 17 ± 1 | loss of hydrogen sulfide |
| F.OC1SC1(F)F | 63 ± 1 | 26 ± 1 | loss of hydrogen fluoride |
| F.O=CC(F)(F)S | 67 ± 1 | 20 ± 1 | loss of hydrogen fluoride |
| F.OC(S)=C(F)F | 79 ± 1 | 34 ± 1 | loss of hydrogen fluoride |
| FC(F)F.OC=S | 86 ± 1 | 9 ± 1 |  |
| OC(F)(F)C(F)S | 92 ± 1 | 0 ± 1 |  |

Start: CC(=N)OCCl

| product | barrier (kcal/mol) | reaction energy (kcal/mol) | kind |
|---|---|---|---|
| CC(=O)NCCl | 60 ± 1 | -17 ± 1 | [1,3] shift of a group |
| CC#N.OCCl | 60 ± 1 | 8 ± 1 |  |
| C=C(N)OCCl | 75 ± 1 | 14 ± 1 | [1,3] hydrogen shift |
| C.N#COCCl | 110 ± 1 | 29 ± 1 | loss of methane |

Start: CC(C)CC(=N)OCC(N)=O

| product | barrier (kcal/mol) | reaction energy (kcal/mol) | kind |
|---|---|---|---|
| CC(C)CC(=[NH2+])O/C=C(/N)[O-] | 40 ± 1 | 38 ± 1 | [1,4] hydrogen shift |
| CC(C)CC(=N)OCC(=N)O | 51 ± 1 | 11 ± 1 | [1,3] hydrogen shift |
| C=C(N)OCC(N)=O.C=CC | 73 ± 1 | 39 ± 1 | loss of propene |
| CC(C)C[C]N.NC(=O)C=O | 80 ± 1 | 59 ± 1 |  |
| COC(=N)CC(C)C.N=C=O | 91 ± 1 | 17 ± 1 | loss of isocyanic acid |
| C.C/C=C/C(=N)OCC(N)=O | 109 ± 1 | 19 ± 1 | loss of methane |

Start: C=CCCC(=N)OCCOC

| product | barrier (kcal/mol) | reaction energy (kcal/mol) | kind |
|---|---|---|---|
| C=CCCC(N)=O.C=COC | 58 ± 1 | -2 ± 1 |  |
| C=CCCC#N.COCCO | 67 ± 1 | 10 ± 1 |  |
| COCCOC1=NC(C)CC1 | 75 ± 1 | -16 ± 1 |  |
| C=CCCC(=N)OC=C.CO | 76 ± 1 | 18 ± 1 | loss of methanol |
| C.C=CCCC(=N)OCC=O | 92 ± 2 | 1 ± 1 | loss of methane |

Start: CC(=N)OCB(O)O

| product | barrier (kcal/mol) | reaction energy (kcal/mol) | kind |
|---|---|---|---|
| CC1(N)OCB(O)O1 | 40 ± 1 | -1 ± 1 |  |
| CC#N.OCB(O)O | 62 ± 1 | 9 ± 1 |  |
| C=C(N)OCB(O)O | 69 ± 1 | 12 ± 1 | [1,3] hydrogen shift |
| CC(=O)NCB(O)O | 73 ± 1 | -21 ± 1 | [1,3] shift of a group |
| CO/C(C)=N\B(O)O | 74 ± 1 | -13 ± 1 |  |

Start: N=C(CC(=O)O)OCc1ccco1

| product | barrier (kcal/mol) | reaction energy (kcal/mol) | kind |
|---|---|---|---|
| N#CCC(=O)O.OCc1ccco1 | 66 ± 1 | 15 ± 1 |  |
| CC(=N)OCc1ccco1.O=C=O | 79 ± 1 | -7 ± 1 | loss of carbon dioxide |

Start: N=C(Cc1ccccc1)OCO

| product | barrier (kcal/mol) | reaction energy (kcal/mol) | kind |
|---|---|---|---|
| C=O.NC(=O)Cc1ccccc1 | 20 ± 1 | 7 ± 1 | loss of formaldehyde |
| C=O.N=C(O)Cc1ccccc1 | 56 ± 1 | 18 ± 1 | loss of formaldehyde |
| N=CCc1ccccc1.O=CO | 87 ± 1 | 9 ± 1 | loss of formic acid |
| OCO[C@H]1N[C@H]1c1ccccc1 | 88 ± 2 | 32 ± 1 |  |
| N[C]Cc1ccccc1.O=CO | 88 ± 1 | 44 ± 1 | loss of formic acid |
| OCO[C@H]1C=C2C=CC=C[C@H]2N1 | 103 ± 1 | 41 ± 1 |  |

Start: CS(=O)CC(=N)OCc1ccc(F)cc1

| product | barrier (kcal/mol) | reaction energy (kcal/mol) | kind |
|---|---|---|---|
| C[S+](O)[CH-]C(=N)OCc1ccc(F)cc1 | 49 ± 1 | 19 ± 1 | [1,3] hydrogen shift |
| CS(=O)CC#N.OCc1ccc(F)cc1 | 66 ± 1 | 14 ± 1 |  |
| CS(=O)CC=N.O=Cc1ccc(F)cc1 | 86 ± 1 | 16 ± 1 |  |
| C[S+]1[CH-]C(=N)OCC2(C=CC(F)=CC2)O1 | 88 ± 1 | 55 ± 1 |  |

Start: COCOC(=N)CB(O)O

| product | barrier (kcal/mol) | reaction energy (kcal/mol) | kind |
|---|---|---|---|
| COCO.N#CCB(O)O | 64 ± 1 | 6 ± 1 |  |
| COCO.N=C=CB(O)O | 77 ± 1 | 30 ± 1 |  |

Start: Cc1ccc(CC(=N)OCc2cccs2)cc1

| product | barrier (kcal/mol) | reaction energy (kcal/mol) | kind |
|---|---|---|---|
| CC1=C[C@H]2N=C(OCc3cccs3)C[C@@H]2C=C1 | 106 ± 2 | 27 ± 1 |  |